Addition, calculated barrier (electronic energies, gas phase; relative to separate molecules; closed-shell steps only; machine-learned potential)

(barrier; eV)
C/C=C(/C)N1C=CO1.NSC(O)=S | CCC(C)(SC(=O)SN)N1C=CO1 | 0.70 ± 0.04
N#CC(N)=S.NC#CC(N)F | N=C=C(C(=N)C(N)=S)C(N)F | 0.99 ± 0.03
N=CON=C=S.OC1=COCC1 | N[C@H](ON=C=S)[C@@H]1OCC=C1O | 1.69 ± 0.04
NC(=O)C1CS1.c1c[nH]cn1 | N[C@](O)([C@H]1CS1)n1ccnc1 | 1.77 ± 0.03
C=C(F)CS.CNSC=C=O | CNSCC(=O)C/C(F)=C/S | 1.78 ± 0.03
CC(N)CC=O.CN(N)O | C[C@H](N)C[C@@H](O)ON(C)N | 1.90 ± 0.03
C#CC1CS1.C#N | C=NC=C=C1CS1 | 1.96 ± 0.02
COC(=O)C1CS1.[N-]=[N+]=N | COC(=O)C1C/S1=N\N=N | 2.12 ± 0.03
C=CC=C.N#CCC1CS1 | C/C=C\C[C@H]1S[C@@H]1CC#N | 2.41 ± 0.03
C#CC1CS1.C=CC(=C)C | C#C[C@H]1S[C@@H]1C/C(C)=C\C | 2.46 ± 0.09
C=CC=C.CC(C)C1CS1 | C/C=C\CC[C@H](C)[C@@H]1CS1 | 2.47 ± 0.09
N=CN=C(O)O.O[C@H]1C=C[C@@H]1S | N=C=NC(O)(O)[C@@H]1C[C@H](S)[C@H]1O | 2.56 ± 0.04
C1=CCC=C1.C1CC1C1CS1 | C1=C[C@H]([C@@H]2C[C@H]2[C@H]2CS2)CC1 | 2.68 ± 0.03
C#N.O=CC1CS1 | C=NC(=O)C1CS1 | 2.96 ± 0.02
[SiH3]C1CS1.c1ccncc1 | [SiH3][C@H]1S[C@@H]1[C@@H]1C=CCN=C1 | 3.00 ± 0.03